Addition: 25 computed examples (electronic energies, gas phase; relative to separate molecules; closed-shell steps only; machine-learned potential)

(reaction energy, barrier; kcal/mol)
C=[N+](C)[O-].COC(=O)OCC(N)=O | COC(=O)OCC(=O)NCN(C)O | -17.9 ± 0.9 | 21.5 ± 0.9
COCOC(=O)OC.O=[O+][O-] | COC(=O)OC(OC)OOO | -50.6 ± 0.4 | 22.2 ± 2.1
C1CC2N=C2N1.C=CN(C)NC | CNN(C)[C@@H](C)N1C2=NCC[C@@H]21 | -14.2 ± 0.8 | 26.4 ± 0.8
CNC1=C(N)C1.O=CSCS | CN[C@@]1([C@H](O)SCS)CC1=N | -21.7 ± 0.8 | 29.9 ± 0.8
CC(=C=N)CO.N#CC1SC1=O | C=C(CO)C(=N)C(=N)C1SC1=O | -22.8 ± 0.8 | 36.6 ± 0.8
COC(=O)OC.O=COO | COC(O)(OC)OOC=O | 7.5 ± 0.4 | 36.9 ± 0.4
COC(=O)OC.S | COC(O)(S)OC | 13.1 ± 0.5 | 37.9 ± 0.5
CC(=N)C=C=O.[C-]#[N+]C=C=O | CC(=N)CC(=O)C#[N+]C#C[O-] | -2.2 ± 0.8 | 40.2 ± 0.9
COC(=O)OC.NO | COC(O)(OC)ON | 3.4 ± 0.6 | 41.1 ± 0.6
CCOC(=O)OC.NN | CCOC(O)(NN)OC | 0.8 ± 0.6 | 41.1 ± 0.6
C=C(C)COC(=O)OC.CCO | C=C(C)COC(O)(OC)OCC | 2.8 ± 0.5 | 41.5 ± 0.5
N/C(O)=C\CS.O=c1o[nH]nc1Cl | O/C(=C/CS)NC1(O)ONN=C1Cl | 3.4 ± 0.9 | 41.8 ± 0.9
COC(=O)OCc1ccco1.CS | COC(O)(OCc1ccco1)SC | 8.7 ± 0.9 | 42.2 ± 0.9
Br.COC(=O)OCc1ccc(OC)cc1 | COC(=O)OC[C@]1(Br)C=C[C@H](OC)C=C1 | 19.4 ± 1.1 | 42.9 ± 1.1
CCCOC(=O)OC.O | CCCOC(O)(O)OC | 7.1 ± 0.4 | 44.9 ± 0.4
C#CCCOC(=O)OC.S | C=C(S)CCOC(=O)OC | -34.0 ± 0.7 | 48.8 ± 0.7
C=CC(=C)C.COC(=O)OCCO | C/C=C(/C)CC(O)COC(=O)OC | -24.1 ± 0.5 | 50.7 ± 2.1
C=P.COC(=O)OC | C=PC(O)(OC)OC | 10.1 ± 0.6 | 59.2 ± 0.6
C=CC(=C)C.COC(=O)OCO | C=CC(C)COCOC(=O)OC | -6.5 ± 0.5 | 62.5 ± 0.5
C=P.COC(=O)OCC1CC1 | COC(=O)OCC1(CP)CC1 | -26.3 ± 0.8 | 65.2 ± 0.8
C=CC(=C)C.COC(=O)OCS(C)(=O)=O | C=C(C)CCOS(C)(=O)=COC(=O)OC | 38.1 ± 1.1 | 67.8 ± 1.1
COC(=O)OCC#N.P | COC(OP)OCC#N | 4.3 ± 0.6 | 70.3 ± 0.6
C=CC=C.CCOC(=O)OC | C=C=CCOC(OC)OCC | 33.5 ± 0.4 | 81.2 ± 0.4
C=CC=C.COC(=O)OCS(C)=O | C=CC(C)C(OC(=O)OC)S(C)=O | -24.0 ± 0.9 | 88.1 ± 1.0
C=CC=C.COC(=O)OCCF | C=CCCC(CF)OC(=O)OC | -22.6 ± 0.8 | 88.6 ± 0.9